Lowest calculated barriers found (gas phase, electronic energies; reactants and products apart; closed-shell steps only)

C=C=C1C=CC1C=C

| product | barrier (kcal/mol) | reaction energy (kcal/mol) | kind |
|---|---|---|---|
| C1#CCC/C=C/C=C\1 | 29 ± 1 | -4 ± 1 | [3,3] sigmatropic shift |
| C=C[C@@]12C=C[C@@H]1C=C2 | 63 ± 2 | 0 ± 1 |  |
| C=C=C1C=CC12CC2 | 70 ± 1 | 8 ± 1 |  |
| C=CC(=C)C1=CC=C1 | 71 ± 2 | 16 ± 1 | [1,3] shift of a group |
| C=CC1=C(C=C)C=C1 | 78 ± 1 | 8 ± 1 | [1,3] hydrogen shift |

OCC(O)(S)Cl.SC1=C2C=C[C]N2S1

| product | barrier (kcal/mol) | reaction energy (kcal/mol) | kind |
|---|---|---|---|
| OC[C@](O)(Cl)S[C@@H]1C[C]N2SC(S)=C12 | 34 ± 2 | -25 ± 1 | addition |

C[BH-](C)[NH+]1CC1[SiH3]

| product | barrier (kcal/mol) | reaction energy (kcal/mol) | kind |
|---|---|---|---|
| CB(C)N1CC1[SiH3].[H][H] | 43 ± 1 | 3 ± 1 | loss of hydrogen |
| C=C[SiH3].CB(C)N | 49 ± 1 | -35 ± 1 |  |
| CB(C)NCC[SiH3] | 52 ± 1 | -51 ± 1 |  |
| CBNC([SiH3])CC | 75 ± 1 | -39 ± 1 |  |

C=C1CN[C@H](S)[C@H](CN)C1

| product | barrier (kcal/mol) | reaction energy (kcal/mol) | kind |
|---|---|---|---|
| C=C1CN=CC(CN)C1.S | 35 ± 1 | 16 ± 1 | loss of hydrogen sulfide |

CC[C@]1(C)CN[C@H]1C(C)C

| product | barrier (kcal/mol) | reaction energy (kcal/mol) | kind |
|---|---|---|---|
| C/C=C(\C)CNCC(C)C | 63 ± 2 | -1 ± 1 |  |

B[SiH2]C(=C)C.N#C[C@H]1N[C@H]1S

| product | barrier (kcal/mol) | reaction energy (kcal/mol) | kind |
|---|---|---|---|
| B[SiH2]C(=C)CC(=N)[C@H]1N[C@H]1S | 33 ± 1 | -12 ± 1 | addition |
| CC1CSC2C(C#N)[NH+]2[BH2-][SiH2]1 | 47 ± 1 | -51 ± 1 |  |
| B[SiH2]C(C)(C)N1[C@@H](S)[C@H]1C#N | 52 ± 1 | -17 ± 1 | addition |